Calculated reactions, lowest barriers found (gas phase, no zero-point energy; reactants and products apart; machine-learned potential)

reaction, reaction energy, barrier (kJ/mol)
CN(C)/C=C/C#N.c1ccncc1>>CN(C)[C@@H]1[C@@H](C#N)C2C=CN1C=C2  95 ± 4  180 ± 4
CN(C)/C=C/C#N.c1ccncc1>>CN(C)[C@@H]1C=C=N[C@@H]2N=CC=C[C@@H]21  251 ± 4  286 ± 4
CN(C)/C=C/C#N.c1ccncc1>>CN(C)[C@@H]1C=C=N[C@H]2C=NC=C[C@H]21  244 ± 4  296 ± 4
CN(C)/C=C/C#N.c1ccncc1>>CN(C)CC=C=Nc1ccccn1  46 ± 4  335 ± 9
CN(C)/C=C/C#N.c1ccncc1>>CN(C)CC=C=Nc1ccncc1  59 ± 4  362 ± 4
CC(C)=C=C=C(O)Cl>>CC(C)=C=C=C=O.Cl  21 ± 2  171 ± 3
CC(C)=C=C=C(O)Cl>>CC(C)=C=CC(=O)Cl  -127 ± 2  180 ± 2
CC(C)=C=C=C(O)Cl>>CC(C)=CC(Cl)=C=O  -97 ± 2  228 ± 3
CC#C/C=C/C#N.Cl>>CC=C=CC(Cl)C#N  -28 ± 2  168 ± 2
CC#C/C=C/C#N.Cl>>CC(Cl)=C=CCC#N  -48 ± 2  172 ± 2
CC#C/C=C/C#N.Cl>>C/C(Cl)=C\C=C\C#N  -129 ± 2  181 ± 2
C[SiH](C)N1N(O)N1F.O=CC(Cl)CS>>C[Si](C)(OCC(Cl)CS)N1N(O)N1F  -208 ± 4  118 ± 4